Loss of carbon monoxide: 12 computed examples (gas phase, no zero-point energy; products apart; closed-shell steps only)

reaction energy in kJ/mol
CS[Si](C)(C)C(=O)C#N>>CS[Si](C)(C)C#N.[C-]#[O+]  -67 ± 3
CC1=CCCC1(F)C(=O)Cl>>CC1=C(F)CCC1Cl.[C-]#[O+]  36 ± 3
CC1CSC(O)=C1OC=O>>CC1CSC(O)=C1O.[C-]#[O+]  26 ± 3
C=CCC(=O)C(=O)C=O>>C=CCC(=O)[C]O.[C-]#[O+]  202 ± 2
C/C=C(/OC)C(=O)Cl>>C/C=C(\Cl)OC.[C-]#[O+]  37 ± 2
O=C[C@H]1N[C@@H]2C=C(CC2)CO1>>[C-]#[O+].[CH]OCC1=CC(N)CC1  150 ± 3
CC#C/C(CNC)=C(/C)C=O>>CC#C/C(=C\C)CNC.[C-]#[O+]  18 ± 3
N#C[C@](N)(CC=O)[C@@H]1CO1>>C[C@@](N)(C#N)[C@@H]1CO1.[C-]#[O+]  -8 ± 3
C=C(C)/N=C1\CC(=O)C(=O)O1>>CC1=NC(=O)C(=O)CC1.[C-]#[O+]  -13 ± 3
CC(=O)OCC(N)(C#N)B(O)O>>COCC(N)(C#N)B(O)O.[C-]#[O+]  106 ± 4
CCCC(N)(C#N)OC(C)=O>>CCCC(N)(C#N)OC.[C-]#[O+]  115 ± 3
CC(C)(C)C(N)(C#N)CC(=O)O>>CC(C)(C)C(N)(C#N)CO.[C-]#[O+]  106 ± 4